Computed reactions and their energies (electronic energies, gas phase; products apart; closed-shell steps only; ±3 kJ/mol)

Start: C=C/C(C)=N/CC(O)F

| product | reaction energy (kJ/mol) | kind |
|---|---|---|
| C=C[C@@]1(C)NC[C@H](F)O1 | -19 |  |
| C=C/C(C)=N/CC=O.F | 72 | loss of hydrogen fluoride |
| C=C/C(C)=N/C=C/O.F | 76 | loss of hydrogen fluoride |
| CC1=CCOC(F)CN1 | 0 |  |
| C=CC(=C)N=C.OCF | 149 |  |

* * *

Start: C#C[C@@H]1/C(=C\C(C)=O)C[C@H]1C

| product | reaction energy (kJ/mol) | kind |
|---|---|---|
| C#C[C@]12[C@H](C)C[C@H]1[C@@H]2C(C)=O | 22 |  |